Computed reactions and their energies (gas phase, no zero-point energy; reactants and products apart; closed-shell steps only)

{"reactant": "CCCC(C=O)(CC)NC", "reactions_kcal_mol": [{"product": "C=CC.CC/C(=C/O)NC", "reaction_energy": 26.4, "error": 0.7, "type": "loss of propene"}, {"product": "C=N.CCC/C(=C\\O)CC", "reaction_energy": 23.4, "error": 0.7}, {"product": "CCC/C(CC)=N\\C.[C-]#[O+].[H][H]", "reaction_energy": 26.0, "error": 0.7}, {"product": "CC/C=C(\\C=O)CC.CN", "reaction_energy": 14.4, "error": 0.7, "type": "loss of methylamine"}, {"product": "C=O.CC/C=C(/CC)NC", "reaction_energy": 25.5, "error": 0.7, "type": "loss of formaldehyde"}]}

{"reactant": "C=CC(OC)=C1OCCO1", "reactions_kcal_mol": [{"product": "COC1=CCC12OCCO2", "reaction_energy": 3.3, "error": 0.4, "type": "ring closure (ring of 4)"}, {"product": "C=O.CC=C=C1OCCO1", "reaction_energy": 28.0, "error": 0.4, "type": "loss of formaldehyde"}, {"product": "C/C=C(/OC)[C@]12OC[C@H]1O2", "reaction_energy": 27.9, "error": 0.4}, {"product": "C=C=C=C1OCCO1.CO", "reaction_energy": 38.1, "error": 0.4, "type": "loss of methanol"}]}

{"reactant": "CC(S)CBr", "reactions_kcal_mol": [{"product": "Br.CC1CS1", "reaction_energy": 17.8, "error": 0.4, "type": "loss of hydrogen bromide"}, {"product": "Br.C=C(C)S", "reaction_energy": 19.4, "error": 0.4, "type": "loss of hydrogen bromide"}, {"product": "Br.CCC=S", "reaction_energy": 19.9, "error": 0.4, "type": "loss of hydrogen bromide"}, {"product": "C=CCBr.S", "reaction_energy": 23.3, "error": 0.3, "type": "loss of hydrogen sulfide"}, {"product": "C/C=C/Br.S", "reaction_energy": 23.0, "error": 0.3, "type": "loss of hydrogen sulfide"}, {"product": "CBr.CC=S", "reaction_energy": 23.9, "error": 0.4, "type": "loss of bromomethane"}, {"product": "CCC(S)Br", "reaction_energy": 2.1, "error": 0.3}]}

{"reactant": "CC1(N2OO2)CO1.N=COCO", "reactions_kcal_mol": [{"product": "C=O.CC1(N2OO2)CO1.N=CO", "reaction_energy": 17.4, "error": 0.8, "type": "loss of formaldehyde"}]}

{"reactant": "C1CC(C2CCN2)C1", "reactions_kcal_mol": [{"product": "C=C.N=CC1CCC1", "reaction_energy": 11.9, "error": 0.6, "type": "retro-[2+2] cycloaddition"}, {"product": "NCCC=C1CCC1", "reaction_energy": -8.4, "error": 0.6}]}

{"reactant": "O=C[C@H]1N[C@@H]1Cl.S=CN1OP1", "reactions_kcal_mol": [{"product": "O=CC1C(Cl)[NH+]1PO/N=C/[S-]", "reaction_energy": -7.6, "error": 0.8}, {"product": "S=CN1OP1OC[C@H]1N[C@@H]1Cl", "reaction_energy": -43.0, "error": 0.8, "type": "addition"}]}

{"reactant": "C=NC1C=C1N=O", "reactions_kcal_mol": [{"product": "C=N/C=C/C#[N+][O-]", "reaction_energy": -49.1, "error": 0.5, "type": "ring opening"}, {"product": "O=NC1=CCN=C1", "reaction_energy": -62.1, "error": 2.1, "type": "[1,3] shift of a group"}, {"product": "C#N.O=NC1C=C1", "reaction_energy": -5.7, "error": 0.5, "type": "loss of hydrogen cyanide"}]}

{"reactant": "C=CC(Cl)(Br)CC", "reactions_kcal_mol": [{"product": "Br.C=C/C(Cl)=C/C", "reaction_energy": 12.9, "error": 0.6, "type": "loss of hydrogen bromide"}, {"product": "C=C/C(Br)=C\\C.Cl", "reaction_energy": 13.4, "error": 0.5, "type": "loss of hydrogen chloride"}, {"product": "C/C=C(\\Cl)Br.C=C", "reaction_energy": 27.6, "error": 0.5, "type": "loss of ethylene"}, {"product": "C=C=C(Br)CC.Cl", "reaction_energy": 27.6, "error": 0.5, "type": "loss of hydrogen chloride"}, {"product": "ClC1(Br)CCCC1", "reaction_energy": -17.0, "error": 0.5}]}